Computed activation energies (electronic energies, gas phase; machine-learned potential, ±0.03 eV)

Reactant: C[C@H]1C(=C=S)C=C[C@@H]1Cl
Product: CC1=CC=CC1=C=S.Cl
Barrier: 1.69 eV